Calculated barriers for different R in [R]C1CC(=O)N1 ([1,3] hydrogen shift) (gas phase, no zero-point energy; closed-shell steps only; lowest routes found; ±0.6 kcal/mol)

R = 2-oxopropyl: CC(=O)CC1CC(=O)N1 → CC(=O)CC1CC(O)=N1

R,barrier relative to R = H / kcal/mol,reaction energy / kcal/mol
trimethylsilyl,-1.4,14.6
dimethylphosphino,-1.4,14.4
amino,-1.1,15.3
methoxy,-1.0,15.2
silyl,-1.0,14.3
cyclobutyl,-0.8,15.4
isopropyl,-0.6,15.4
ethyl,-0.6,15.4
methyl,-0.5,15.3
methylsulfonyl,-0.3,13.0
hydroxymethyl,-0.3,14.4
isopropenyl,-0.2,15.5
aminomethyl,-0.2,14.9
4-(trifluoromethyl)phenyl,-0.2,15.1
4-cyanophenyl,-0.2,14.9
4-fluorophenyl,-0.1,15.5
4-chlorophenyl,-0.1,15.6
4-pyridyl,-0.1,15.1
phenyl,-0.1,15.9
allyl,0.0,15.6
dimethylamino,0.0,15.5
H,0.0,15.8
vinyl,0.0,15.7
2-furyl,0.1,15.3
ethynyl,0.2,15.2
methylthio,0.2,15.2
2-thienyl,0.2,15.6
fluoromethyl,0.3,15.4
cyano,0.4,14.1
2-oxopropyl,0.6,16.1
trifluoromethyl,0.7,15.0
acetamido,0.8,15.6
cyanomethyl,0.8,14.3
mercapto,0.9,15.5
hydroxy,0.9,16.3
methoxymethyl,0.9,16.0
chloro,1.3,15.9
bromo,1.4,15.9
trifluoromethoxy,1.4,15.9
fluoro,1.4,16.8
carboxy,1.5,15.8
methoxycarbonyl,1.5,15.8
carboxymethyl,1.6,15.9
phenoxy,1.8,16.9
difluoromethyl,1.8,15.0
acetyl,2.0,14.8
dihydroxyboryl,4.2,14.0
(R = H: 63.5 kcal/mol)